Computed reactions and their energies (electronic energies, gas phase; products apart; from a machine-learned potential, ±3 kJ/mol)

# C/C=C(C)/C(C)=C1\NOCO1
→ C/C=C(\C)C1(C)NC1=O.C=O: energy change -15 kJ/mol

# CN(C)C(C#CF)P(C)Cl
→ CN(C)C=C=C(F)P(C)Cl: energy change -90 kJ/mol